Easiest reactions found, calculated (electronic energies, gas phase; reactants and products apart; closed-shell steps only; machine-learned potential)

reaction, barrier, reaction energy (kJ/mol)
C=C1CC[SiH2]C(CC)C1>>C=C(C)CC[SiH2]/C=C/C  234 ± 3  66 ± 3
C=C1CC[SiH2]C(CC)C1>>C=C(CC=[SiH2])CCCC  414 ± 3  190 ± 3
[BH3-]/[NH+]=C(/C)CC(=O)O>>BNC(C)CC(=O)O  112 ± 2  -112 ± 2
[BH3-]/[NH+]=C(/C)CC(=O)O>>CC1=[NH+][BH2-]OC(O)C1  229 ± 2  -81 ± 2
[BH3-]/[NH+]=C(/C)CC(=O)O>>[BH3-]/[NH+]=C(/C)C=C(O)O  279 ± 2  45 ± 2
C=C=COC(CC)CN>>C=C[C@@H]1CC[C@@H](CN)O1  245 ± 9  -121 ± 3
C=C=COC(CC)CN>>C=C=CO[C-](CC)C[NH3+]  303 ± 3  291 ± 3
C=C1[C@H]2CC[C@]1(N)CC2>>C=CC1(N)CC=CCC1  337 ± 3  33 ± 3
C=C1[C@H]2CC[C@]1(N)CC2>>C=C1C(=N)CCC1CC  392 ± 3  11 ± 3
C=C1[C@H]2CC[C@]1(N)CC2>>C=CC1CCC(=N)CC1  394 ± 3  9 ± 3
CCCC(C)(CN)NCN>>C/C(CN)=N/CN.CCC  434 ± 3  71 ± 3
CCCC(C)(CN)NCN>>C=C(CN)NCN.CCC  439 ± 3  73 ± 3
C=C1CN1CCC>>C#CCNCCC  362 ± 2  -14 ± 2
F/C=C1/N=C(Cl)SN1>>N=C1N=C(Cl)SC1F  199 ± 9  -83 ± 2
F/C=C1/N=C(Cl)SN1>>FC1N/C1=N\C(=S)Cl  222 ± 3  95 ± 2
F/C=C1/N=C(Cl)SN1>>N=C1C(F)N1C(=S)Cl  227 ± 9  90 ± 2
F/C=C1/N=C(Cl)SN1>>F/C=C1\N=S=C(Cl)N1  319 ± 2  106 ± 2
F/C=C1/N=C(Cl)SN1>>F/C=C1\N=[S+]C(Cl)[N-]1  378 ± 2  142 ± 9
C/C=C\Cl.CCBOC=O>>CCB(OC=O)C(Cl)CC  40 ± 3  -133 ± 3
C/C=C\Cl.CCBOC=O>>CCB(OC=O)C(C)CCl  56 ± 3  -129 ± 3
C/C=C\Cl.CCBOC=O>>C=C[C@@H](Cl)[C@@H](O)OBCC  194 ± 3  -23 ± 3
C/C=C\Cl.CCBOC=O>>C/C=C(\Cl)C(O)OBCC  315 ± 3  -33 ± 3
CC[C@@H](C)N/C(F)=C\[C@@H](C)N>>CC[C@@H](C)N=C=C[C@@H](C)N.F  220 ± 3  76 ± 3
CC[C@@H](C)N/C(F)=C\[C@@H](C)N>>C.CCC(C)/N=C(F)/C=C\N  269 ± 3  -6 ± 3
CC[C@@H](C)N/C(F)=C\[C@@H](C)N>>CC[C@@H](C)N[C@@H](F)CC(C)=N  372 ± 9  -36 ± 3
C=C(CO)CF.CC(=O)CNN>>CC(=O)CN(N)C(C)(CO)CF  243 ± 4  -86 ± 4
C=C(CO)CF.CC(=O)CNN>>CC(CO)(CF)CC(=O)CNN  349 ± 4  -104 ± 4
C[C@@H]1C[C@@]1([SiH3])[C@@H](C)F>>CC/C=C(\[SiH3])C(C)F  278 ± 9  -21 ± 2
CCON1SCC1(C)OCC>>CC=O.CCOC1(C)CSN1  186 ± 9  -90 ± 3
CCON1SCC1(C)OCC>>C=C(C)OCC.CCON=S  225 ± 9  77 ± 3
CCON1SCC1(C)OCC>>C=C.CCON1SCC1(C)O  295 ± 3  70 ± 3